[1,3] hydrogen shift, calculated (gas phase, no zero-point energy; closed-shell steps only)

(barrier, reaction energy; kcal/mol)
O=C(CO)CC(=O)CF>>O=C(/C=C(\O)CF)CO  62 ± 1  -4 ± 1
CN(C)C(=O)CC(=O)C(N)=O>>CN(C)C(=O)CC(=O)C(=N)O  50 ± 1  14 ± 1
O=CCC(=O)B(O)O>>O=C/C=C(/O)B(O)O  60 ± 1  2 ± 1
C=CC(=O)CC(=O)CCl>>C=CC(=O)C/C(O)=C\Cl  68 ± 1  9 ± 1
C=CC(=O)CC(=O)F>>C=CC(=O)/C=C(\O)F  70 ± 1  5 ± 1
CC(=O)CC(=O)CC(=O)Br>>CC(=O)C/C(O)=C\C(=O)Br  58 ± 1  1 ± 1
COCC(=O)CC=O>>CO/C=C(/O)CC=O  69 ± 1  8 ± 1
CSC(C)C(=N)CF>>CS/C(C)=C(\N)CF  67 ± 1  1 ± 1
O=C(CCl)CC(=O)C(F)(F)F>>O=C(/C=C(/O)CCl)C(F)(F)F  59 ± 1  2 ± 1
CC(O)/C(Br)=C(S)\N=C\N>>CC(O)/C(Br)=C(/S)NC=N  48 ± 1  6 ± 1
O=C(CO)CC(=O)CF>>O=C(CO)C/C(O)=C\F  75 ± 1  13 ± 1
C#CCC(=O)CC(=O)CC#N>>C#CCC(=O)/C=C(/O)CC#N  63 ± 1  6 ± 1
O=CC(=O)CC(=O)C(F)F>>O=CC(=O)/C=C(/O)C(F)F  64 ± 1  3 ± 1
CC(=O)CC(=O)C(F)F>>CC(=O)/C=C(\O)C(F)F  65 ± 1  -5 ± 1
CC(=O)OC(=O)CC(=O)B(O)O>>CC(=O)OC(=O)/C=C(/O)B(O)O  66 ± 1  6 ± 1
COC(=O)CC(=O)N=S>>CO/C(O)=C/C(=O)N=S  62 ± 2  6 ± 2
O=C(Br)CC(=O)CF>>O=C(Br)C/C(O)=C\F  72 ± 1  10 ± 1
O=C(CF)CC(=O)CCl>>O=C(/C=C(/O)CF)CCl  63 ± 1  3 ± 1
CCO/C(C)=N/CS>>CCO/C(C)=[NH+]/C[S-]  33 ± 1  24 ± 1
CCCC(C)C(=N)S>>CCCC(C)C(N)=S  28 ± 1  -11 ± 1
CP(C)C(=O)CC(=O)S>>CP(C)C(=O)/C=C(\O)S  63 ± 1  5 ± 1
CCC(=O)CC=O>>CCC(=O)/C=C\O  64 ± 1  -5 ± 1
C=CCC(=O)CC(=O)CC#N>>C=CCC(=O)C/C(O)=C\C#N  65 ± 1  3 ± 1
NC(=O)C(=O)CC=O>>NC(=O)/C(O)=C/C=O  65 ± 1  -4 ± 1
O=C(CC(=O)C(F)(F)F)B(O)O>>O=C(/C=C(/O)C(F)(F)F)B(O)O  66 ± 1  7 ± 1